Calculated relative energies of isomers, kJ/mol (gas phase, electronic energies; best shapes found; from a machine-learned potential, ±3 kJ/mol)

| isomer | energy |
|---|---|
| C=C(C)N/N=C/C | 0 |
| C=C(C)/N=N/CC | 7 |
| CCN1CC(C)=N1 | 42 |
| CC(C)=NN1CC1 | 58 |

| isomer | energy |
|---|---|
| CCC(=O)/N=C\C=N | 0 |
| CCC(=O)/N=C1/CN1 | 77 |
| CC/C(O)=N/C1=NC1 | 81 |

| isomer | energy |
|---|---|
| C=CCCc1cccc(N)c1 | 0 |
| C[C@H]1C[C@@H]1c1cccc(N)c1 | 13 |
| C=CCCC1=CC(=N)CC=C1 | 111 |
| C=CCC1C=CC(N)=CC1=C | 121 |
| NC1=C[C@H]2C=C3CC[C@H]2C[C@H]13 | 241 |
| N[C@]12C=C[C@@H]3C[C@H]1CCC3=C2 | 256 |

| isomer | energy |
|---|---|
| O=C1[C@@H](O)C[C@H]2O[SiH2]O[C@@H]12 | 0 |
| OC1=C2O[SiH2]O[C@@H]2C[C@@H]1O | 38 |
| O=C1C[C@@H](O[SiH3])C(=O)[C@H]1O | 154 |
| O=C1C(=O)[C@H](O[SiH3])C[C@@H]1O | 175 |